Easiest calculated reactions found for CC(=O)OC(=O)CCO, by partner (electronic energies, gas phase; reactants and products apart; closed-shell steps only)

| partner | products | barrier (kJ/mol) | reaction energy (kJ/mol) |
|---|---|---|---|
| vinyl alcohol | CC(=O)OC(O)(CC=O)CCO | 82 ± 2 | -74 ± 2 |
| aniline | CC(=O)O[C@@](O)(CCO)[C@@H]1C=CC=CC1=N | 155 ± 5 | 85 ± 5 |
| water | CC(=O)OC(O)(O)CCO | 141 ± 2 | -42 ± 2 |
| hydroxylamine | CC(O)(ON)OC(=O)CCO | 184 ± 3 | -47 ± 3 |
| methanethiol | CSC(O)(CCO)OC(C)=O | 163 ± 3 | -32 ± 3 |
| hydrazine | CC(=O)O.NNC(=O)CCO | 57 ± 3 | -73 ± 3 |
| N,N-dimethylvinylamine | CC(=O)OC(=O)CCOC(C)N(C)C | 122 ± 4 | -66 ± 4 |
| hydrogen cyanide | CC(=O)O/C(=C/CO)OC=N | 186 ± 3 | 61 ± 3 |
| formic acid | CC(=O)OC(O)(CCO)OC=O | 47 ± 2 | -12 ± 2 |
| methyl hydroperoxide | COOC(O)(CCO)OC(C)=O | 159 ± 2 | -44 ± 2 |
| ozone | CC(=O)OC(=O)C(CO)OOO | 118 ± 9 | -174 ± 2 |
| methyl vinyl ether | COC(C)O/C(=C\CO)OC(C)=O | 143 ± 2 | 8 ± 2 |